Calculated barriers for different R in [R]c1ccccn1 with borane (addition) (gas phase, electronic energies; relative to separate molecules; lowest routes found; ±3 kJ/mol)

R = hydroxy: B.Oc1ccccn1 → B[C@H]1C=C[C@H](O)N=C1

| R | barrier (kJ/mol) | reaction energy (kJ/mol) |
|---|---|---|
| hydroxy | 112 | 24 |
| 4-fluorophenyl | 114 | 7 |
| 2-thienyl | 117 | 14 |
| fluoromethyl | 122 | -10 |
| H | 124 | -11 |
| carboxymethyl | 128 | -4 |
| aminomethyl | 129 | 7 |
| difluoromethyl | 131 | -5 |
| acetyl | 133 | 15 |